Addition, calculated reaction energy (electronic energies, gas phase; relative to separate molecules; closed-shell steps only; from a machine-learned potential)

reaction energy in kcal/mol
CON=C=NO.NC#CC#CO>>CO/N=C(/[N-]O)C(O)=C=C=C=[NH2+]  -13.1 ± 2.2
CC1C(O)=C1F.N=CC(=O)ON>>CC1=C(O)[C@]1(F)[C@H](N)C(=O)ON  -44.1 ± 0.8
CC(=O)C(C)S.CCc1ccon1>>CC[C@]1(S[C@@H](C)C(C)=O)C=CON1  11.8 ± 0.9
C=C=CC(C)F.O=C1SC2C=C12>>C[C@H](F)C#CC[C@]1(O)S[C@H]2C=C21  -5.8 ± 0.8
C=C1CC(N)O1.CC1N=CCS1>>CC1=N[C@H]([C@@]2(C)C[C@@H](N)O2)CS1  -34.3 ± 0.8
O=C(O)C[SiH3].S=C1NCSN1>>O=C(O)C[SiH2]SC1NCSN1  -23.9 ± 0.8
CC(Cl)NO.FC1=CCN=N1>>CC(Cl)(NO)[NH+]1CC=C(F)[N-]1  9.4 ± 0.8
COC1(S)C=C1.O[C@H]1[C@H](S)N1O>>CO[C@]1(S)C[C@H]1O[C@H]1[C@H](S)N1O  -37.8 ± 0.8
C[SiH2]N1CN1.N#COCO>>C[SiH2]N1CN1C(=N)OCO  -26.4 ± 0.7
CC(C)C(C)O.NCNC#CO>>C[C@H](O)C(C)(C)[C@H]([C]O)NCN  -7.2 ± 0.8
C=CC(=C)C=S.O[C@H]1CC[C@@H]1F>>C=C[C@](C)(C=S)O[C@H]1CC[C@@H]1F  -11.0 ± 0.8
C1=COPC=C1.C[C@]1(N)[C@H]2N[C@H]21>>C[C@]1(N[C@H]2CC=COP2)[C@H]2N[C@H]21  -10.6 ± 0.8
CONC1CO1.O/C=C1/CCS1>>CON([C@H]1CO1)[C@]1(CO)CCS1  -22.1 ± 0.8
C1=NPCCC1.C=N/N=C(\N)Cl>>C=NN(C(N)Cl)P1CCCC=N1  -18.2 ± 0.8
C#CCC(F)=S.NC(=O)P1CC1>>C=C(CC(F)=S)OC(=N)P1CC1  -16.2 ± 0.8